Computed activation energies (gas phase, electronic energies; relative to separate molecules; closed-shell steps only; machine-learned potential)

C[C@H]1SCO[C@H]1F
* CC(C=O)SCF, activation energy 271 ± 2 kJ/mol
* C=CC(F)OCS, activation energy 314 ± 9 kJ/mol
* C=S.CCC(=O)F, activation energy 321 ± 2 kJ/mol
* C/C(=C/F)SCO, activation energy 355 ± 2 kJ/mol
* CC1(F)COCS1, activation energy 359 ± 2 kJ/mol
* FC1CCSCO1, activation energy 410 ± 2 kJ/mol
C=NC/C=C/C.NC#CC(=O)O
* C=NCC(CC)OC(=O)C#CN, activation energy 211 ± 4 kJ/mol
C/C=N/CBr.SSCC1CC1
* CC(NCBr)SSCC1CC1, activation energy 131 ± 9 kJ/mol
* BrC/N=C/SSCC1CC1.C, activation energy 335 ± 3 kJ/mol
* C[C@H](NCBr)[C@@H](SS)C1CC1, activation energy 342 ± 3 kJ/mol
CCSC(=O)C(=O)OC
* C=C.COC(=O)C(O)=S, activation energy 235 ± 3 kJ/mol
* CCOC(=S)C(=O)OC, activation energy 253 ± 3 kJ/mol
* C=O.CCSC(O)=C=O, activation energy 361 ± 3 kJ/mol
C=C(CC)C(N)=C=C=C=N
* CCC1=C(N)C#CC(=N)C1, activation energy 143 ± 3 kJ/mol
* C=C(CC)C(=N)C=C=C=N, activation energy 226 ± 3 kJ/mol
C/C=C/C#CCl.CC=C=NC=O
* C=CC(C#CCl)/C(=C/C)NC=O, activation energy 127 ± 4 kJ/mol
O=C=CC(O)F
* O=C(F)/C=C/O, activation energy 136 ± 2 kJ/mol
* F.O=C=CC=O, activation energy 149 ± 2 kJ/mol
* O=C(O)/C=C/F, activation energy 184 ± 2 kJ/mol
* C#CO.O=CF, activation energy 214 ± 2 kJ/mol
* C=C=O.O=CF, activation energy 231 ± 2 kJ/mol
* F.O=C=C=CO, activation energy 250 ± 2 kJ/mol
* O=C/C=C(/O)F, activation energy 257 ± 2 kJ/mol
CCC#C/C(N)=C(\C)ON
* C=C(ON)C(N)=C=CCC, activation energy 208 ± 3 kJ/mol
* C#CCC.CC(=C=N)ON, activation energy 430 ± 3 kJ/mol